Isomers by computed energy, kcal/mol (gas phase, no zero-point energy; best shapes found)

| isomer | energy |
|---|---|
| NC1=C(Br)C(=O)CC1 | 0.0 |
| NC(=O)C(Br)=C1CC1 | 32.9 ± 0.6 |
| NC(=C=C=O)CCBr | 33.8 ± 0.6 |
| O=C1NC2(CC2)C1Br | 35.4 ± 0.6 |
| N[C@]12C[C@H]1C(=O)[C@@H]2Br | 42.3 ± 0.6 |
| NC1(C(Br)=C=O)CC1 | 48.6 ± 0.6 |

---

| isomer | energy |
|---|---|
| C1C[C@H]2NCC[C@H]2N1 | 0.0 |
| NCCC1C=CCN1 | 12.5 ± 0.6 |
| C=CC/N=C\CCN | 27.1 ± 0.6 |
| NCC[C@]12C[C@H]1CN2 | 39.6 ± 0.6 |

---

| isomer | energy |
|---|---|
| CC1=CC(C)CC1 | 0.0 |
| C[C@H]1C=C[C@H](C)C1 | 2.6 ± 0.3 |
| C=C/C(C)=C/CC | 15.5 ± 0.3 |
| C=CC(C)/C=C/C | 20.3 ± 0.3 |
| C=CC1[C@H](C)[C@H]1C | 25.2 ± 0.3 |
| C=C[C@]1(C)C[C@H]1C | 26.0 ± 0.3 |
| C=C[C@H]1[C@@H](C)[C@H]1C | 27.0 ± 0.3 |
| C[C@H]1[C@H]2C[C@H](C)[C@@H]12 | 31.6 ± 0.3 |